Easiest reactions found, calculated (gas phase, no zero-point energy; products apart)

reaction, reaction energy, barrier (kcal/mol)
C=C1C(=C)C1C(C)(C)O >> C=C1C=C1C.CC(C)=O  16 ± 1  49 ± 1
C=C1C(=C)C1C(C)(C)O >> CC1=C2COC(C)(C)C12  9 ± 1  62 ± 1
C=C1C(=C)C1C(C)(C)O >> C=C1[C@H]2[C@@](C)(O)C[C@@]12C  -6 ± 1  64 ± 2
C=C1C(=C)C1C(C)(C)O >> C=C(C)C1C(=C)C1=C.O  16 ± 1  70 ± 1
C=C1C(=C)C1C(C)(C)O >> C=C1C(=C)C(C)(C)C1O  -21 ± 1  81 ± 1
C=C1C(=C)C1C(C)(C)O >> C.C=C1C(=C)C1C(C)=O  7 ± 1  87 ± 1